[1,5] shift of a group, calculated (electronic energies, gas phase)

(barrier, reaction energy; kcal/mol)
BNC1N=C(N=C)N=C1O → BNC1(O)C=NC(N=C)=N1: 43.0 ± 0.7, +9.5 ± 0.7
NC1=CN=NC1(F)C=O → NC1(F)C=NN=C1C=O: 31.3 ± 0.7, -5.5 ± 0.6
C=C1C=C(CC)C(S)OC1 → CCC1=COCC(CS)=C1: 54.8 ± 0.7, +0.3 ± 0.7
NC1=CN=NC1(F)C=O → NC1(C=O)C=NN=C1F: 15.5 ± 0.6, -0.9 ± 0.7
CC1(N)C=CC=C1F → CC1=C(F)C=CC1N: 53.2 ± 0.6, -1.4 ± 0.6
C/C=C(C)/C=C1\CO1 → CC1=CC(=O)CC1C: 26.4 ± 0.3, -56.0 ± 0.3